Calculated reactions, lowest barriers found (gas phase, no zero-point energy; reactants and products apart; ±0.6 kcal/mol)

reaction, barrier, reaction energy (kcal/mol)
CC(C)NC#COCBr>>C[C@@H]1C[C@@H](OCBr)[C]N1,44.5,-17.4
CC(C)NC#COCBr>>C=CC.N=C=COCBr,45.0,8.9
CC(C)NC#COCBr>>CC(C)=[NH+]/[C-]=C/OCBr,46.3,7.8
CC(C)NC#COCBr>>CC(C)/N=C\[C]OCBr,72.6,21.4
CC(C)NC#COCBr>>C.C/C=N/C#COCBr,101.3,15.2
Cl/C=C1/CCS1.O=C1CC=C1Br>>O=C1C[C@@H]([C@H](Cl)C2=CCS2)[C@@H]1Br,23.0,-26.5
Cl/C=C1/CCS1.O=C1CC=C1Br>>O=C1C=C[C@@]1(Br)[C@@]1(CCl)CCS1,39.8,-26.8